Computed reactions and barriers (electronic energies, gas phase; relative to the pair in contact; products in contact)

C[C:4]#[O+:5].O=[C:2]=[CH:1][OH:3] → C/[CH:4]=[O+:5]/[CH:1]=[O:3].[O+]#[C-:2] (exchange): broken C1–C2, O3–H6; formed C1–O5, H6–C4; barrier 27.3 ± 0.3 kcal/mol, reaction energy -20.2 ± 0.3 kcal/mol

C[C:2]#[O+:3].O=C=C[OH:1] → C[C:2]([O:1]C=C=O)=[OH+:3] (addition): broken O1–H4; formed O1–C2, H4–O3; barrier 30.4 ± 0.3 kcal/mol, reaction energy -17.2 ± 0.3 kcal/mol

C[C:4]#[O+].O[CH:1]=[C:2]=[O:3] → C[C:4](=O)[O:3][CH:2]=[C:1]=[OH+] (addition): broken C1–H5; formed C2–H5, O3–C4; barrier 35.8 ± 0.3 kcal/mol, reaction energy 14.0 ± 0.3 kcal/mol

C[C:4]#[O+:5].O=[C:2]=[CH:1][OH:3] → C[C:4]1=[O+:5][C:2](=O)[CH2:1][O:3]1 (two become one): broken O3–H6; formed C1–H6, C2–O5, O3–C4; barrier 37.8 ± 0.3 kcal/mol, reaction energy -47.4 ± 0.3 kcal/mol


CP(C=C=O)[CH3:1].C[C:2]#[O+] → CP(=CC#[O+])=[CH2:1].C[CH:2]=O (hydrogen transfer between molecules): broken C1–H3; formed H3–C2; barrier 21.5 ± 0.6 kcal/mol, reaction energy -7.7 ± 0.6 kcal/mol

C[C:4]#[O+:5].C[P:3](C)[CH:1]=C=[O:2] → C[P:3](C)/[O+:5]=[C:4](/C)[O:2]C#[CH:1] (two become one): broken C1–P3; formed O2–C4, P3–O5; barrier 34.4 ± 0.7 kcal/mol, reaction energy 11.4 ± 0.6 kcal/mol


C[C:3]([CH2:2]C=[C:1]=O)=[O:4].[Br-] → C[CH:3]1[CH:2]=C[C:1](=O)[O:4]1.[Br-] (exchange): broken C2–H5; formed C1–O4, C3–H5; barrier 20.6 ± 0.7 kcal/mol, reaction energy -22.4 ± 0.6 kcal/mol

CC([CH2:1]C=C=O)=[O:2].[Br-] → C/C(=[CH:1]/C=C=O)[OH:2].[Br-] (hydrogen shift, carried by another molecule): broken C1–H3; formed O2–H3; barrier 40.9 ± 0.6 kcal/mol, reaction energy 2.0 ± 0.6 kcal/mol


C[N:1](/C=C\C#N)[CH3:2].[Br-:3] → C/[N:1]=C\[CH-]C#N.[CH3:2][Br:3] (substitution at carbon): broken N1–C2; formed C2–Br3; barrier 41.3 ± 0.6 kcal/mol, reaction energy 34.9 ± 0.6 kcal/mol


C=[NH2+:2].O=C=[CH2:1] → C=[NH:2].[O+]#C[CH3:1] (hydrogen transfer between molecules): broken N2–H3; formed C1–H3; barrier 6.9 ± 0.4 kcal/mol, reaction energy 5.4 ± 0.3 kcal/mol


C[N:1](/C=C/c1ccc(C#N)cc1)[CH3:2].[Cl-:3] → C/[N:1]=C/[CH-]c1ccc(C#N)cc1.[CH3:2][Cl:3] (substitution at carbon): broken N1–C2; formed C2–Cl3; barrier 43.3 ± 1.0 kcal/mol, reaction energy 29.6 ± 1.0 kcal/mol

C[N:1](/C=C/c1ccc(C#N)cc1)[CH3:2].[Cl-:3] → C/[N:1]=C\[CH-]c1ccc(C#N)cc1.[CH3:2][Cl:3] (substitution at carbon): broken N1–C2; formed C2–Cl3; barrier 80.0 ± 1.0 kcal/mol, reaction energy 28.6 ± 1.0 kcal/mol


O=C=[CH2:1].[N-]=[N+]=[N-:2] → [N-]=[N+]=[NH:2].[O-]C#[CH:1] (hydrogen transfer between molecules): broken C1–H3; formed H3–N2; barrier 19.3 ± 0.4 kcal/mol, reaction energy 14.9 ± 0.4 kcal/mol

O=C=[CH2:1].[N+](=[N-:2])=[N-:3] → O=C=[CH:1]/[N:2]=N\[NH-:3] (addition): broken C1–H4; formed C1–N2, H4–N3; barrier 37.2 ± 0.4 kcal/mol, reaction energy 19.9 ± 0.4 kcal/mol


C=C[O-:2].O=C=[CH2:1] → C=C[OH:2].[O-]C#[CH:1] (hydrogen transfer between molecules): broken C1–H3; formed H3–O2; barrier 2.4 ± 0.2 kcal/mol, reaction energy -1.2 ± 0.2 kcal/mol

O=C=[CH2:1].[O-]C=[CH2:2] → O=C[CH3:2].[O-]C#[CH:1] (hydrogen transfer between molecules): broken C1–H3; formed H3–C2; barrier 11.2 ± 0.3 kcal/mol, reaction energy -2.9 ± 0.3 kcal/mol

C(=[CH2:2])[O-:3].C=[C:1]=O → C=[C:1]([O-])/[CH:2]=C\[OH:3] (addition): broken C2–H4; formed C1–C2, O3–H4; barrier 62.0 ± 0.3 kcal/mol, reaction energy -16.3 ± 0.2 kcal/mol


COC[CH:1]=C=O.N#[C-:2] → COC[C:1]#C[O-].N#[CH:2] (hydrogen transfer between molecules): broken C1–H3; formed H3–C2; barrier 9.6 ± 0.6 kcal/mol, reaction energy 7.1 ± 0.6 kcal/mol

C[O:2][CH2:1]C=C=O.N#[C-:3] → C[OH:2].N#[C:3]/[CH:1]=C/[C-]=O (exchange): broken C1–O2, C1–H4; formed C1–C3, O2–H4; barrier 43.9 ± 0.6 kcal/mol, reaction energy -1.0 ± 0.6 kcal/mol


CN(C)/C=C/[CH:1]1CO1.O=[N+:2]=O → C[N+](C)=C/C=[C:1]1/CO1.O=[NH+:2][O-] (hydrogen transfer between molecules): broken C1–H3; formed H3–N2; barrier 14.0 ± 2.1 kcal/mol, reaction energy -33.5 ± 2.1 kcal/mol


C[N:1](/C=C/c1ccc(N)cc1)[CH3:2].[Cl-:3] → C[N-:1]/C=C/c1ccc(N)cc1.[CH3:2][Cl:3] (substitution at carbon): broken N1–C2; formed C2–Cl3; barrier 42.5 ± 0.9 kcal/mol, reaction energy 33.7 ± 0.9 kcal/mol


CN(C)/[CH:1]=C/[CH2:2][Cl:3].[Cl-:4] → CN(C)[CH:1](C=[CH2:2])[Cl:4].[Cl-:3] (exchange): broken C2–Cl3; formed C1–Cl4; barrier 11.0 ± 0.6 kcal/mol, reaction energy 1.3 ± 0.6 kcal/mol

C[N:1](/C=C/[CH2:3][Cl:4])[CH3:2].[Cl-:5] → C/[N:1]=C/C=[CH2:3].[CH3:2][Cl:5].[Cl-:4] (loss of chloromethane): broken N1–C2, C3–Cl4; formed C2–Cl5; barrier 76.2 ± 0.6 kcal/mol, reaction energy 11.2 ± 0.6 kcal/mol